Isomers by computed energy, kJ/mol (gas phase, no zero-point energy; best shapes found; ±3 kJ/mol)

isomer,energy
C=CC(=C)PCC#CCN,0
C=C=C(CN)C1CCC1=P,27
NCC#CCPC1=CCC1,37
[NH3+]CC#C[CH-]PC1=CCC1,239